Computed reactant, transition state and product (gas phase, no zero-point energy; machine-learned potential, ±0.6 kcal/mol)

C=CC(C)(C)N=C=S → CC(C)=CCSC#N ([3,3] sigmatropic shift)

17
reactant, positions in Å
C 0.520 0.036 -2.167
C -0.403 -0.195 -1.236
C -0.169 -0.207 0.255
C -0.516 -1.586 0.809
C 1.240 0.198 0.659
N -1.102 0.750 0.841
C -1.409 1.902 0.836
S -1.904 3.400 0.914
H 0.259 0.008 -3.215
H 1.549 0.254 -1.920
H -1.425 -0.406 -1.529
H 0.159 -2.328 0.388
H -0.422 -1.589 1.894
H -1.539 -1.853 0.549
H 1.960 -0.526 0.278
H 1.313 0.224 1.744
H 1.486 1.184 0.270

17
transition state, 24.8 kcal/mol above the reactant
C -0.217 -0.786 -1.847
C 0.643 -0.243 -0.930
C 0.315 -0.042 0.423
C -0.814 -0.780 1.070
C 1.379 0.460 1.347
N -0.737 1.802 0.249
C -1.304 1.680 -0.787
S -1.846 1.194 -2.223
H 0.079 -0.871 -2.882
H -1.081 -1.356 -1.545
H 1.545 0.235 -1.290
H -0.465 -1.778 1.348
H -1.130 -0.263 1.973
H -1.674 -0.885 0.414
H 2.078 1.111 0.828
H 1.928 -0.398 1.742
H 0.939 1.001 2.179

17
product, 1.8 kcal/mol relative to the reactant
C -0.653 -0.257 -1.832
C 0.524 -0.067 -0.943
C 0.555 -0.300 0.375
C -0.587 -0.834 1.185
C 1.796 -0.007 1.165
N -2.058 2.233 0.357
C -1.811 1.869 -0.718
S -1.447 1.343 -2.279
H -0.370 -0.655 -2.806
H -1.420 -0.895 -1.408
H 1.405 0.352 -1.416
H -0.277 -1.734 1.718
H -0.879 -0.097 1.934
H -1.468 -1.070 0.596
H 2.598 0.365 0.531
H 2.146 -0.905 1.678
H 1.585 0.738 1.932

Bond lengths, start to saddle to product (Å; atoms in order): C3–N6 1.46, 2.13, 3.64; C1–S8 5.17, 2.59, 1.84


CO[C@H](C)[C@H](C)C(=N)N → CO[C@H](C)[C@H](C)C#N.N (loss of ammonia)

23
reactant, positions in Å
C -1.782 1.424 -1.702
O -1.338 0.671 -0.595
C 0.083 0.632 -0.463
C 0.715 -0.280 -1.500
C 0.400 0.219 0.982
C 1.843 0.539 1.337
C 0.060 -1.235 1.243
N 0.993 -2.071 1.499
N -1.292 -1.506 1.221
H -1.392 2.445 -1.659
H -2.866 1.454 -1.651
H -1.486 0.974 -2.652
H 0.460 1.654 -0.594
H 1.794 -0.320 -1.360
H 0.320 -1.290 -1.401
H 0.522 0.074 -2.510
H -0.265 0.819 1.610
H 2.045 1.597 1.167
H 2.036 0.308 2.381
H 2.536 -0.057 0.748
H 0.610 -3.003 1.649
H -1.547 -2.477 1.156
H -1.847 -0.882 0.657

23
transition state, 64.0 kcal/mol above the reactant
C -1.786 1.375 -1.580
O -1.258 0.511 -0.596
C 0.152 0.657 -0.417
C 0.922 -0.045 -1.520
C 0.485 0.136 0.986
C 1.939 0.394 1.352
C 0.184 -1.335 1.106
N 0.855 -2.381 1.172
N -1.307 -1.769 1.082
H -1.562 2.418 -1.339
H -2.864 1.235 -1.584
H -1.398 1.153 -2.575
H 0.385 1.730 -0.430
H 1.991 0.129 -1.411
H 0.748 -1.120 -1.477
H 0.623 0.324 -2.499
H -0.167 0.686 1.672
H 2.204 1.437 1.172
H 2.107 0.168 2.403
H 2.599 -0.252 0.777
H -0.592 -2.766 1.134
H -1.852 -1.502 1.898
H -1.802 -1.491 0.238

23
product, 5.3 kcal/mol relative to the reactant
C -1.494 0.720 -1.978
O -0.951 0.129 -0.814
C 0.356 0.579 -0.499
C 1.376 0.164 -1.543
C 0.657 0.027 0.899
C 1.914 0.634 1.519
C 0.760 -1.435 0.858
N 0.859 -2.588 0.827
N -2.279 -1.226 1.777
H -1.388 1.808 -1.949
H -2.550 0.467 -1.995
H -1.025 0.341 -2.886
H 0.340 1.674 -0.412
H 2.375 0.481 -1.250
H 1.371 -0.919 -1.660
H 1.159 0.622 -2.506
H -0.209 0.252 1.524
H 1.835 1.720 1.526
H 2.030 0.290 2.544
H 2.809 0.354 0.966
H -1.859 -2.146 1.802
H -3.258 -1.343 1.998
H -2.218 -0.912 0.815

Changing bonds at start, saddle and product (Å; atoms numbered as listed): C7–N9 1.38, 1.55, 3.18; N8–H21 1.02, 1.50, 2.92; N9–H21 2.46, 1.23, 1.01


C=CC(=C)C(N)(N)C(C)=O → C=CC(=C)C(=N)C(C)=O.N (loss of ammonia)

22
reactant, positions in Å
C 1.098 1.826 -1.853
C 1.296 1.087 -0.756
C 0.728 -0.259 -0.572
C 0.612 -1.112 -1.598
C 0.206 -0.646 0.819
N 0.706 0.281 1.854
N 0.576 -1.998 1.177
C -1.333 -0.505 0.777
C -1.895 0.846 0.416
O -2.049 -1.449 1.021
H 0.466 1.478 -2.661
H 1.559 2.796 -1.961
H 1.877 1.479 0.066
H 0.143 -2.081 -1.487
H 0.992 -0.853 -2.576
H 1.176 -0.293 2.539
H -0.044 0.765 2.330
H -0.259 -2.512 1.437
H 1.016 -2.474 0.406
H -2.887 0.954 0.844
H -1.975 0.894 -0.671
H -1.245 1.662 0.721

22
transition state, 48.2 kcal/mol above the reactant
C 1.161 1.895 -1.881
C 1.270 1.184 -0.755
C 0.714 -0.164 -0.583
C 0.659 -1.061 -1.578
C 0.163 -0.486 0.803
N 0.756 0.253 1.890
N 0.582 -1.887 1.244
C -1.359 -0.433 0.818
C -1.990 0.843 0.342
O -2.009 -1.374 1.229
H 0.618 1.518 -2.739
H 1.601 2.878 -1.963
H 1.749 1.593 0.124
H 0.198 -2.032 -1.448
H 1.073 -0.840 -2.552
H 1.059 -1.228 2.088
H 0.033 0.616 2.508
H -0.247 -2.408 1.530
H 1.155 -2.408 0.588
H -2.981 0.944 0.773
H -2.077 0.788 -0.744
H -1.364 1.701 0.578

22
product, 5.6 kcal/mol relative to the reactant
C 2.232 2.138 -1.621
C 1.878 1.560 -0.471
C 0.821 0.542 -0.360
C 0.546 -0.348 -1.326
C 0.119 0.429 0.942
N 0.735 0.697 2.027
N -0.275 -3.167 0.519
C -1.343 0.001 0.998
C -2.309 0.624 0.032
O -1.707 -0.736 1.891
H 1.730 1.901 -2.550
H 3.030 2.866 -1.657
H 2.356 1.844 0.457
H -0.207 -1.114 -1.191
H 1.124 -0.371 -2.239
H 0.692 -2.927 0.701
H 0.124 0.497 2.820
H -0.816 -2.775 1.281
H -0.342 -4.174 0.597
H -3.279 0.149 0.131
H -1.949 0.567 -0.991
H -2.394 1.685 0.283

Bond lengths, start to saddle to product (Å; atoms in order): C5–N7 1.45, 1.53, 3.64; N6–H16 1.01, 1.52, 3.86; N7–H16 2.26, 1.17, 1.01